Computed barriers for different R in [R]C1=CCC1 with acetic acid (addition) (gas phase, electronic energies; relative to separate molecules; lowest routes found; machine-learned potential)

R = dimethylphosphino: CC(=O)O.CP(C)C1=CCC1 → CC(=O)O[C@@H]1CC[C@H]1P(C)C

R,barrier / kJ/mol,reaction energy / kJ/mol
carboxy,119 ± 2,-85 ± 2
dihydroxyboryl,126 ± 3,-103 ± 3
silyl,127 ± 3,-82 ± 3
difluoromethyl,136 ± 3,-100 ± 3
H,137 ± 1,-91 ± 1
dimethylphosphino,149 ± 3,-81 ± 3